Computed barriers for different R in [R]C(Cl)CCC[O-] (loss of ethylene) (gas phase, no zero-point energy; products in contact; closed-shell steps only; lowest routes found; ±0.9 kcal/mol)

R = tert-butyl: CC(C)(C)C(Cl)CCC[O-] → C=C.CC(C)(C)C(Cl)C[O-]

| R | barrier (kcal/mol) | reaction energy (kcal/mol) |
|---|---|---|
| tert-butyl | 84 | +16 |
| 4-methoxyphenyl | 85 | +17 |
| 4-(trifluoromethyl)phenyl | 85 | +19 |
| 4-chlorophenyl | 86 | +17 |
| 4-aminophenyl | 89 | +23 |
| 4-cyanophenyl | 91 | +21 |